Computed reactions and their energies (electronic energies, gas phase; products apart; ±0.6 kcal/mol)

**C=N/C(C)=C1/C(=N)C1CC**
* CCC1CN=C(C)C1=C=N, ΔE -44.9 kcal/mol
* C=NC(=C)C1=C(N)C1CC, ΔE 2.9 kcal/mol
* C=C.C=NC(C)C1=CC1=N, ΔE 33.5 kcal/mol
* C=N/C(C)=C\C(C#N)CC, ΔE -44.9 kcal/mol
**C[C@H]1CC(=O)O[C@@H](F)C1**
* CC(CC=O)CC(=O)F, ΔE 7.3 kcal/mol
* CC1C=COC(=O)C1.F, ΔE 16.0 kcal/mol
* C[C@@H](C=C=O)C[C@@H](O)F, ΔE 27.9 kcal/mol
* C=CCC(F)OC(=C)O, ΔE 40.3 kcal/mol
* C[C@H]1C=C(O)O[C@@H](F)C1, ΔE 18.5 kcal/mol
* CC(/C=C/F)CC(=O)O, ΔE 12.1 kcal/mol